Computed reactions, easiest found (electronic energies, gas phase; products apart; machine-learned potential, ±0.7 kcal/mol)

Reactant: COC1=CPC(C)C(=O)S1
Product: CC=C=O.COC(=S)C=P
Barrier: 42.9 kcal/mol
Reaction energy: +41.2 kcal/mol

Reactant: COC1=CPC(C)C(=O)S1
Product: COC(=S)/C=P\C(C)C=O
Barrier: 49.3 kcal/mol
Reaction energy: +15.4 kcal/mol

Reactant: COC1=CPC(C)C(=O)S1
Product: COC(=S)CPC(C)=C=O
Barrier: 54.9 kcal/mol
Reaction energy: +8.7 kcal/mol